Substituent effects on [R]CN(C)C=O ([1,3] shift of a group), calculated (gas phase, no zero-point energy; closed-shell steps only; lowest routes found; ±0.5 kcal/mol)

R = hydroxy: CN(C=O)CO → C/N=C/OCO

| R | barrier (kcal/mol) | reaction energy (kcal/mol) |
|---|---|---|
| dimethylamino | 45.7 | 16.0 |
| amino | 54.8 | 13.0 |
| methoxy | 64.8 | 17.2 |
| hydroxy | 65.6 | 13.4 |
| methylthio | 67.5 | 19.5 |
| trimethylsilyl | 69.3 | 18.8 |
| silyl | 70.2 | 19.6 |
| hydroxymethyl | 71.6 | 16.4 |
| dimethylphosphino | 71.6 | 18.4 |
| cyano | 71.8 | 18.3 |
| methyl | 72.0 | 16.3 |
| carbamoyl | 72.7 | 19.5 |
| trifluoromethyl | 72.7 | 17.9 |
| fluoromethyl | 72.8 | 18.2 |
| difluoromethyl | 74.3 | 18.8 |
| chloro | 77.2 | 18.9 |
| fluoro | 77.3 | 18.4 |
| bromo | 78.3 | 19.5 |